Calculated reactions (electronic energies, gas phase; products apart)

N=C=[C:3]1C=[CH:2]CC(=[CH2:1])[O:4]1>>N=C=[C:3]=C[CH:2]1CC(=[O:4])[CH2:1]1
broken C3–O4; formed C1–C2
energy change 12 ± 1 kcal/mol   barrier 51 ± 2 kcal/mol

C=C1OC(=[C:2]=N)C=C[CH2:1]1>>C=C1OC([CH:2]=N)=CC=[CH:1]1
broken C1–H3; formed C2–H3
energy change -25 ± 1 kcal/mol   barrier 58 ± 1 kcal/mol

C=C1CC=C[C:1](=[C:2]=[NH:3])O1>>C=C1CC=C[C:1]2(O1)[CH:2]=[N:3]2
broken N3–H4; formed C1–N3, C2–H4
energy change 9 ± 1 kcal/mol   barrier 58 ± 1 kcal/mol

N=[C:4]=[C:3]1C=CC[C:2](=[CH2:1])O1>>N=[C:4]1[CH2:1][C@@:2]23CC=C[C@:3]21O3
formed C1–C4, C2–C3
energy change 14 ± 1 kcal/mol   barrier 70 ± 2 kcal/mol

C=C1C[CH:1]=CC(=C=[NH:2])O1>>C=C1C[CH2:1]C=C(C#[N:2])O1
broken N2–H3; formed C1–H3
energy change -30 ± 1 kcal/mol   barrier 72 ± 1 kcal/mol

N=C=C1C=C[CH2:3][C:2](=[CH2:1])O1>>N=C=C1C=C[C@@H:3]2[CH2:1][C@@H:2]2O1
broken C3–H4; formed C1–C3, C2–H4
energy change 12 ± 1 kcal/mol   barrier 72 ± 2 kcal/mol


C1[N:2]([NH2:1])[O:5][CH:3]1[Cl:4]>>C([N:2]=[NH:1])[CH:3]=[O:5].[ClH:4]
broken N1–H6, N2–O5, C3–Cl4; formed Cl4–H6
energy change -24 ± 1 kcal/mol   barrier 7 ± 1 kcal/mol

N[N:1]1[CH2:2][CH:3](Cl)[O:4]1>>Cl[CH:3]=[O:4].N[N:1]=[CH2:2]
broken N1–O4, C2–C3
energy change -28 ± 1 kcal/mol   barrier 15 ± 1 kcal/mol


CC(/C(C)=[CH:2]\[BH:3]C)=[CH2:1]>>CC1=C(C)[CH2:2][B:3](C)[CH2:1]1
broken B3–H4; formed C1–B3, C2–H4
energy change -24 ± 1 kcal/mol   barrier 13 ± 1 kcal/mol